Computed reactions, easiest found (gas phase, electronic energies; reactants and products apart; machine-learned potential, ±0.5 kcal/mol)

Start: CC(=O)C/C=C\C#N.CO

| product | barrier (kcal/mol) | reaction energy (kcal/mol) | kind |
|---|---|---|---|
| COC(C)(O)C/C=C\C#N | 36.5 | -12.0 | addition |
| C.COC(=O)C/C=C\C#N | 66.5 | -15.1 |  |

Start: CO/C=C/C#N.F

| product | barrier (kcal/mol) | reaction energy (kcal/mol) | kind |
|---|---|---|---|
| COC(F)CC#N | 38.3 | -15.1 | addition |
| CO/C=C/C(=N)F | 45.1 | -3.0 | addition |
| COC(F)C=C=N | 51.7 | 11.6 | addition |
| COCC(F)C#N | 67.3 | 0.2 | addition |